Computed activation energies (gas phase, no zero-point energy; from a machine-learned potential, ±0.7 kcal/mol)

Start: O=C=C(Cl)/N=C1/CCO1

| product | barrier (kcal/mol) | kind |
|---|---|---|
| O=C1OC2(CC2)N=C1Cl | 37 |  |
| O=C1C(Cl)=NC12CCO2 | 40 | ring closure (ring of 4) |
| C=C=NC(Cl)=C=O.C=O | 67 | retro-[2+2] cycloaddition |

* * *

Start: CC(C=O)CC(=O)C=N

| product | barrier (kcal/mol) | kind |
|---|---|---|
| CC1=COC(N)C(=O)C1 | 35 |  |
| C[C@H]1C=C(C=N)O[C@@H]1O | 46 |  |
| CC(C=O)CC(O)=C=N | 72 | [1,3] hydrogen shift |
| C/C(=C\O)CC(=O)C=N | 75 | [1,3] hydrogen shift |
| CC(C=O)/C=C(\O)C=N | 77 | [1,3] hydrogen shift |

* * *

Start: CN[C@]1(O)CC[C@H](F)NC1

| product | barrier (kcal/mol) | kind |
|---|---|---|
| CN.O=C1CCC(F)NC1 | 40 | loss of methylamine |
| CNC1(O)CCC=NC1.F | 47 | loss of hydrogen fluoride |
| C/N=C1/CCC(F)NC1.O | 55 | loss of water |
| CCC(F)NCC(=O)NC | 79 |  |
| CNC(=O)CCC(F)NC | 79 |  |
| CNC1(O)CC=CNC1.F | 80 | loss of hydrogen fluoride |
| CCC(F)NC/C(O)=N/C | 111 |  |